Isomers, calculated energies in kJ/mol (electronic energies, gas phase; best shapes found; from a machine-learned potential, ±2 kJ/mol)

| isomer | energy |
|---|---|
| CCSC(=O)ON | 0 |
| NOC(=O)CCS | 3 |
| NOC1(O)CCS1 | 81 |

| isomer | energy |
|---|---|
| CC[C@](C)(N)[C@H](C)C(C)=O | 0 |
| CC[C@]1(C)N[C@@](C)(O)[C@H]1C | 48 |
| CCC(C)(N)/C(C)=C(/C)O | 65 |